Computed activation energies (gas phase, no zero-point energy; ±2 kJ/mol)

Reactions of C/N=N\C(=O)CBr
  C=[NH+]/N=C(\[O-])CBr   barrier 227 kJ/mol  ([1,2] hydrogen shift)